Lowest calculated barriers found (electronic energies, gas phase; products apart; closed-shell steps only; machine-learned potential)

product, reaction energy, barrier (kcal/mol)

From CC1COCC1=C=CCl
C=CCOCC#CCCl	23.0 ± 0.6	56.2 ± 0.6
C=C(/C=C/Cl)C(C)C=O	-16.4 ± 0.6	74.6 ± 2.1
CC(=C=CCl)C(C)C=O	-3.7 ± 0.6	77.8 ± 2.1
C=C(C)C(=C=CCl)CO	5.4 ± 0.6	79.6 ± 0.6
CC(C)C(=C=CCl)C=O	-6.1 ± 0.6	88.2 ± 2.1


From CC(=O)CC1C[NH+]1[B-](F)(F)F
CC(=O)CC(F)CNB(F)F	8.0 ± 0.8	53.0 ± 0.8
CC(=O)CC(CF)NB(F)F	9.6 ± 0.8	60.1 ± 0.8


From CN1ONC1(Cl)CF
CN1ON=C1CF.Cl	1.6 ± 0.6	18.3 ± 0.6  (loss of hydrogen chloride)


From C#CC1=NCCC1=C
C#C[C-]1[NH+]=CCC1=C	26.6 ± 0.6	68.0 ± 0.6  ([1,2] hydrogen shift)
C#CCCN=C=C=C	44.3 ± 0.6	69.4 ± 0.6
C#CC1=C(C)CC=N1	-4.1 ± 0.6	75.8 ± 0.6  ([1,5] hydrogen shift)
C#CC(N=C)=C1CC1	39.1 ± 0.6	78.1 ± 0.6  ([1,5] shift of a group)


From O=NSC1=NSCN=C1C=S
O=NSC1N=[S+]C=N/C1=C/[S-]	10.9 ± 0.8	43.0 ± 0.8  (hydrogen shift)
N=O.S=C1N=[S+]C=N/C1=C/[S-]	34.1 ± 0.8	46.6 ± 2.1
O=NSC1=C(C=S)N=CSN1	-1.2 ± 0.8	51.9 ± 0.8  ([1,5] hydrogen shift)
O=NSC1=NSC=N/C1=C/S	-6.2 ± 0.8	63.3 ± 0.8  ([1,5] hydrogen shift)
O=NSC1=NSCNC1=C=S	7.3 ± 0.8	65.3 ± 2.1  ([1,3] hydrogen shift)


From C=C(C)CC1CN=C=C1C
C=C(C)C[C@H]1C[C@@]1(C)C#N	-64.3 ± 2.1	20.0 ± 2.2  ([1,3] shift of a group)


From CP(C)(=O)CCCO
CP1(C)(O)CCCO1	15.5 ± 0.6	26.0 ± 0.6
C=P(C)(O)CCCO	39.3 ± 0.6	58.6 ± 0.6  ([1,3] hydrogen shift)
CP(C)(O)=CCCO	41.0 ± 0.6	62.5 ± 0.6  ([1,3] hydrogen shift)
CP1(C)(O)CCC1O	47.4 ± 0.6	69.8 ± 0.6
CP1(C)(O)CC1CO	59.8 ± 0.6	70.8 ± 0.6
C.CP1(=O)CCCO1	-9.0 ± 0.6	78.4 ± 0.6  (loss of methane)


From C=C1NN(C)C(C)(C)N1
C=NC(C)(C)NC(C)=N	-21.0 ± 0.7	48.7 ± 0.9
C=C(C)N(C)NC(C)=N	1.5 ± 0.7	55.2 ± 0.7
CC1=NN(C)C(C)(C)N1	-16.7 ± 0.6	58.6 ± 0.6  ([1,3] hydrogen shift)
C=C1[N-]C(C)(C)N(C)[NH2+]1	38.2 ± 0.7	74.0 ± 0.6  (hydrogen shift)
C=NC(C)(C)NC(=C)N	-11.0 ± 0.6	76.5 ± 0.7
C.C=C1N=C(C)N(C)N1	3.7 ± 0.7	84.4 ± 0.6  (loss of methane)


From CO/C=C(\CN)OC
CO[C@H]1CO[C@@H]1CN	-2.3 ± 0.6	78.4 ± 0.6
C=N.CO/C=C/OC	23.9 ± 0.6	105.3 ± 0.6


From CO[C@](C)(S)[C@@](C)(F)CN
CC(=S)C(C)(F)CN.CO	11.9 ± 0.7	35.3 ± 0.7  (loss of methanol)
CC(F)CN.COC(C)=S	4.9 ± 0.7	78.4 ± 0.7
C.COC(=S)C(C)(F)CN	3.6 ± 0.7	85.7 ± 2.1  (loss of methane)


From N#CC#C[C@]12C[C@H]1S2
C=CC(=S)C#CC#N	-25.5 ± 0.6	30.5 ± 2.1
C=C(C#CC#N)C=S	-25.1 ± 0.6	37.9 ± 0.6
N#CC#CC1CC1=S	-5.8 ± 0.6	52.1 ± 0.6


From CCN(O)CC(C)(C)P
CC/N=C/C(C)(C)P.O	-26.8 ± 0.6	58.0 ± 0.6  (loss of water)
CC(C)(C)P.CCN=O	20.6 ± 0.6	103.3 ± 0.6